Isomers, calculated energies in kJ/mol (gas phase, electronic energies; best shapes found; machine-learned potential, ±3 kJ/mol)

| isomer | energy |
|---|---|
| CS/C=C(\C)C(C)=S | 0 |
| CSC1SC(C)=C1C | 12 |
| C=C(S)/C(C)=C/SC | 22 |
| CSC/C(C)=C1\CS1 | 57 |

| isomer | energy |
|---|---|
| CCOC1=[O+]C[BH-](F)O1 | 0 |
| CCOBCOC(=O)F | 74 |
| CCOC1(F)OBCO1 | 96 |
| CO[C@]1(F)OB[C@H](C)O1 | 99 |
| CCOCBOC(=O)F | 120 |